Isomers, calculated energies in kcal/mol (gas phase, electronic energies; best shapes found; machine-learned potential, ±0.6 kcal/mol)

C=C(Br)C(C)CCC=N  0.0
C=C(Br)C(C)C/C=C\N  0.0
C=CC(N)C/C(Br)=C\C  4.9
C[C@H]1C[C@@H]2[C@H](N)C[C@]12Br  9.2

CCC(N)C=C=C(C)C  0.0
CC[C@H]1N[C@H]1C=C(C)C  0.0
CCC([NH3+])C#C[C-](C)C  59.3

C=CC/C=[O+]/[B-](F)(F)F  0.0
C=CC(F)COB(F)F  10.4
C=CC(CF)OB(F)F  10.7
C=CC1C[O+]1[B-](F)(F)F  18.5

CC#CS/C(=N\C)OC=O  0.0
C=C[C@]12OCO[C@@]1(N=C)S2  0.0
C=C=C1OCO/C(=N/C)S1  12.7
C#C[C@]12OCO[C@@]1(NC)S2  19.0
C=C=COCOC(=S)N=C  24.3
CN1CC#COCOC1=S  32.8